Calculated reactions, lowest barriers found (gas phase, electronic energies; relative to the pair in contact; products in contact; machine-learned potential, ±0.8 kcal/mol)

Start: C=[N+]([O-])[O-].COC(=O)/C=C/CC#N

| product | barrier (kcal/mol) | reaction energy (kcal/mol) |
|---|---|---|
| CO/C([O-])=C/C(CC#N)C[N+](=O)[O-] | 7.0 | -11.1 |
| C=[N+]([O-])O.CO/C([O-])=C/C=C\C#N | 8.8 | 4.0 |
| COC(=O)[C@H](CN=O)[C@@H]([O-])CC#N | 21.9 | -15.3 |
| COCN=O.N#CCC([O-])C=C=O | 62.7 | 25.3 |


Start: C=[N+]([O-])[O-].CC#CCC#N

| product | barrier (kcal/mol) | reaction energy (kcal/mol) |
|---|---|---|
| CC#C[CH-]C#N.C[N+](=O)[O-] | 14.7 | 0.1 |


Start: C=[N+]([O-])[O-].SC1CS1

| product | barrier (kcal/mol) | reaction energy (kcal/mol) |
|---|---|---|
| O=[N+]([O-])CCC([S-])S | 10.4 | -34.7 |
| C=[N+]([O-])OCC([S-])S | 12.9 | -5.6 |
| C=[N+]([O-])OC(S)C[S-] | 14.8 | -3.5 |
| O=[N+]([O-])CC(S)C[S-] | 15.6 | -31.7 |


Start: C=C=CCc1ccccc1.C=[N+]([O-])[O-]

| product | barrier (kcal/mol) | reaction energy (kcal/mol) |
|---|---|---|
| C[N+](=O)[O-].[CH2-]C#CCc1ccccc1 | 23.1 | 19.7 |